Calculated barriers (electronic energies, gas phase; relative to separate molecules)

CC1BC(=[CH2:1])C1.N=CC=[C:2]=CO → CC1[BH-]=C([CH2:1]/[C:2](C=[OH+])=C\C=N)C1 (addition): formed C1–C2; Ea = 16 ± 1 kcal/mol

CC1B[C:2](=[CH2:1])C1.N=CC=[C:3]=[CH:4]O → C[C@@H]1B[C@:2]2(C1)[CH2:1][C@@H:4](O)/[C:3]2=C\C=N ([2+2] cycloaddition): formed C1–C4, C2–C3; Ea = 35 ± 2 kcal/mol

* * *

CC[C:1](CPN[OH:3])=[O:2] → CC[C:1]1([OH:2])CPN[O:3]1 (rearrangement): broken O3–H4; formed C1–O3, O2–H4; Ea = 36 ± 1 kcal/mol

CCC(=O)C[PH:1][NH:2][OH:3] → CCC(=O)C[PH:1](=[NH:2])[OH:3] ([1,2] shift of a group): broken N2–O3; formed P1–O3; Ea = 44 ± 1 kcal/mol

CCC(=O)C[PH:1][NH:2][OH:3] → CCC(=O)C[P:1]=[NH:2].[OH2:3] (loss of water): broken P1–H4, N2–O3; formed O3–H4; Ea = 51 ± 1 kcal/mol

* * *

C[C@H]1[C@H]2[C@]1(C=S)[C@@:2](O)([SH:3])[NH:1]2 → C[C@H]1[C@H]([NH2:1])[C@]1(C=S)[C:2](O)=[S:3] (rearrangement): broken N1–C2, S3–H4; formed N1–H4; Ea = 32 ± 1 kcal/mol

C[C@H]1[C@H]2[C@]1(C=S)[C@:2](S)([OH:3])[NH:1]2 → C[C@H]1[C@H]([NH2:1])[C@]1(C=S)[C:2](S)=[O:3] (rearrangement): broken N1–C2, O3–H4; formed N1–H4; Ea = 33 ± 1 kcal/mol